Computed reactions, easiest found (electronic energies, gas phase; products apart; closed-shell steps only; machine-learned potential)

reactant: CC(=O)C#CCBr
product: C=C=C(Br)C(C)=O
reaction energy: -2.6 ± 0.5 kcal/mol
barrier: 53.1 ± 2.1 kcal/mol

reactant: CC(=O)C#CCBr
product: CC(O)=C=C=CBr
reaction energy: +15.2 ± 0.5 kcal/mol
barrier: 59.6 ± 0.5 kcal/mol

reactant: CC(=O)C#CCBr
product: C=C(O)C#CCBr
reaction energy: +9.8 ± 0.5 kcal/mol
barrier: 69.0 ± 0.5 kcal/mol

reactant: CC(=O)C#CCBr
product: O=C1C/C1=C/CBr
reaction energy: +18.4 ± 0.5 kcal/mol
barrier: 82.0 ± 2.1 kcal/mol

reactant: CC(=O)C#CCBr
product: CC(=C=C=O)CBr
reaction energy: +0.3 ± 0.5 kcal/mol
barrier: 86.2 ± 0.5 kcal/mol

reactant: C[C@H]1/C(=C/Br)C[Si@H](Br)[C@@]1(C)Cl
product: C=C1[C@@H](C)/C(=C/Br)C[Si@@H]1Br.Cl
reaction energy: +21.0 ± 0.8 kcal/mol
barrier: 49.0 ± 0.8 kcal/mol

reactant: C[C@H]1/C(=C/Br)C[Si@H](Br)[C@@]1(C)Cl
product: C=C(Cl)[SiH](Br)C/C(=C\C)CBr
reaction energy: +14.7 ± 0.8 kcal/mol
barrier: 64.6 ± 0.8 kcal/mol

reactant: C[C@H]1/C(=C/Br)C[Si@H](Br)[C@@]1(C)Cl
product: CC1=[Si](Br)C/C(=C\Br)C1C.Cl
reaction energy: +44.2 ± 0.8 kcal/mol
barrier: 70.6 ± 0.8 kcal/mol

reactant: ON1C(=S)CCC=C1F
product: O[N+]1=C(F)CCC=C1[S-]
reaction energy: +17.8 ± 0.6 kcal/mol
barrier: 55.1 ± 0.7 kcal/mol

reactant: ON1C(=S)CCC=C1F
product: O[N+]1=C(F)C=CCC1[S-]
reaction energy: +21.7 ± 0.6 kcal/mol
barrier: 59.9 ± 0.6 kcal/mol

reactant: ON1C(=S)CCC=C1F
product: C=C/C(F)=N/O.C=C=S
reaction energy: +42.0 ± 0.6 kcal/mol
barrier: 70.0 ± 0.7 kcal/mol

reactant: ON1C(=S)CCC=C1F
product: FC12CCCC(=S)N1O2
reaction energy: +11.9 ± 0.6 kcal/mol
barrier: 80.2 ± 0.6 kcal/mol

reactant: CCC#CC#C[C@]1(F)C[C@@H]1N
product: CCC#CC=C=C(F)CC=N
reaction energy: -7.0 ± 0.8 kcal/mol
barrier: 34.0 ± 0.8 kcal/mol